Isomers, calculated energies in kcal/mol (gas phase, no zero-point energy; best shapes found; ±0.7 kcal/mol)

C/C(=C/PC=S)C(=O)CO  0.0
C/C(C(=O)CO)=C(/P)C=S  5.2
C/C(C(=P)C=S)=C(/O)CO  12.0